Easiest reactions found, calculated (gas phase, electronic energies; reactants and products apart; machine-learned potential)

reaction, barrier, reaction energy (kcal/mol)
C#CS(C)=O.C#N >> C[S+]1[C-]=CN=CO1  28.4 ± 0.5  -0.4 ± 0.5
C#CS(C)=O.C#N >> C#CS12(C)=NC1O2  30.6 ± 0.5  27.4 ± 0.5
C#CS(C)=O.C#N >> C[S+](O)/[C-]=C\C#N  31.1 ± 0.5  -13.7 ± 0.5
C#CS(C)=O.C#N >> C#C[S+]([CH2-])OC=N  53.7 ± 0.5  18.5 ± 0.5
C#CCCO.C#N >> N=CC=C=CCO  34.0 ± 0.5  -11.9 ± 0.5
C#CCCO.C#N >> C=NC=C=CCO  45.8 ± 0.5  -1.7 ± 0.5
C#CCCO.C#N >> C#CCCOC=N  53.1 ± 0.5  -12.9 ± 0.5
C#COC.C#N >> [C-]#[N+]C(=C)OC  42.4 ± 0.5  -31.0 ± 0.4
C#COC.C#N >> C=N/C=C1\CO1  76.8 ± 0.4  -15.0 ± 0.4
C#Cc1ccc(C#N)cc1.C#N >> N#CC1=CC2C=NC=C=C2C=C1  43.9 ± 0.8  30.2 ± 0.8
C#Cc1ccc(C#N)cc1.C#N >> C#CC1=C[C@@H]2N=C[C@H]1C=C2C#N  44.4 ± 0.8  21.7 ± 0.8
C#Cc1ccc(C#N)cc1.C#N >> C#C[C@]12C=C[C@](C#N)(C=C1)N=C2  49.2 ± 0.8  30.8 ± 0.8
C#Cc1ccc(C#N)cc1.C#N >> N#CC=C=C1C=CC(C#N)=CC1  55.7 ± 0.8  2.9 ± 0.8
C#Cc1ccc(C#N)cc1.C#N >> C=C=C1C=CC(C#N)=CC1C#N  64.1 ± 0.9  6.4 ± 0.8
C#CCC#N.C#N >> N#CC=C=CC=N  33.1 ± 0.6  -15.0 ± 0.5
C#CCC#N.C#N >> C#CC=C=NC=N  41.5 ± 0.5  15.2 ± 0.5
C#CCC#N.C#N >> C=NC=C=CC#N  43.4 ± 0.5  -4.8 ± 0.5
C#CCC#N.C#N >> C#CC=C=NN=C  59.1 ± 0.5  38.4 ± 0.5
C#CCC#N.C#N >> [C-]#[N+]C(=N)CC#C  61.1 ± 0.6  8.2 ± 0.5
C#CC1CC1.F >> C=C(F)C1CC1  46.3 ± 0.4  -27.9 ± 0.4
C#CC1CC1.F >> F/C=C/C1CC1  51.6 ± 0.4  -23.6 ± 0.4
C#CC1CC1.F >> C#CC(F)CC  66.2 ± 0.4  -17.7 ± 0.4
C#CP(C)C.F >> C=C(F)P(C)C  44.0 ± 0.4  -22.4 ± 0.4
C#CP(C)C.F >> CP(C)/C=C/F  50.0 ± 0.4  -22.6 ± 0.4
C#CP(C)C.F >> C#C.CP(C)F  62.0 ± 0.5  -6.9 ± 0.4
C#CP(C)C.F >> C.C#CP(C)F  67.8 ± 0.4  -12.4 ± 0.4
C#CCOC.F >> C=C(F)COC  47.6 ± 0.4  -28.0 ± 0.4
C#CCOC.F >> COC/C=C/F  51.8 ± 0.4  -25.5 ± 0.4